Calculated relative energies of isomers, kJ/mol (electronic energies, gas phase; best shapes found; ±2 kJ/mol)

C/C=C(\C=O)CS  0
C=C/C(=C/O)CS  33
C=C/C(=C\O)CS  38
O[C@H]1CC[C@]12CS2  54
OC1CC=C1CS  82
SC[C@]12CC[C@H]1O2  119